[2+2] cycloaddition, calculated reaction energy and barrier (gas phase, electronic energies; relative to separate molecules; from a machine-learned potential)

(reaction energy, barrier; kJ/mol)
- FC#CC1=CC1.O=C=C(S)C=O → O=CC1(S)C(=O)C(F)=C1C1=CC1: -217 ± 4, 85 ± 4
- C#C/C=C\S.C=CC(C)(N)Cl → C[C@](N)(Cl)[C@@H]1CC=C1/C=C\S: -139 ± 3, 136 ± 9
- C#C/C=C/S.C1=CCNSC=1 → S/C=C/C1=CC2SNCC=C12: -253 ± 3, 107 ± 9
- C=C(O)C1CS1.C=C1CC(=C)C1 → C=C1CC2(CC[C@]2(O)[C@@H]2CS2)C1: -87 ± 4, 223 ± 9